Calculated barriers (gas phase, no zero-point energy; closed-shell steps only)

Start: O=C1NC(=O)[C@@H](C2CC2)[C@H]1C1CCC1

| product | barrier (kcal/mol) |
|---|---|
| O=C1N=C(O)[C@H](C2CCC2)[C@@H]1C1CC1 | 54 ± 1 |

Start: C=C(C)[C@@H]1C(=O)NC(=O)[C@H]1c1ccc(F)cc1

| product | barrier (kcal/mol) |
|---|---|
| C=C(C)C(Cc1ccc(F)cc1)C(=O)N=C=O | 109 ± 1 |

Start: CC#C[C@@H]1C(=O)NC(=O)[C@H]1C(F)F

| product | barrier (kcal/mol) |
|---|---|
| C=C=C1[C@H]2[C@H](C(F)F)C(=O)N[C@@]12O | 69 ± 1 |
| C=C=C=CC(C(=O)NC=O)C(F)F | 93 ± 1 |

Start: NC[C@@H]1C(=O)NC(=O)[C@H]1C(=O)O

| product | barrier (kcal/mol) |
|---|---|
| NCC1C=C(O)NC1=O.O=C=O | 35 ± 1 |
| C=N.O=C(O)C1C=C(O)NC1=O | 55 ± 1 |
| NC[C@@H]1C(O)=NC(=O)[C@H]1C(=O)O | 56 ± 1 |
| NC[C@@H]1C(=O)N=C(O)[C@H]1C(=O)O | 58 ± 1 |
| O=C1NC(=O)[C@@H]2[C@@H]1CNC2(O)O | 60 ± 1 |
| NCC1C(=O)NC(=O)C1=C=O.O | 69 ± 1 |
| C=N.O=C1CC(C(=O)O)C(=O)N1 | 105 ± 1 |

Start: O=C1NC(=O)[C@@H](OC(F)(F)F)[C@@H]1[C@@H]1CO1

| product | barrier (kcal/mol) |
|---|---|
| O=C1NC(=O)C(OC(F)(F)F)/C1=C/CO | 54 ± 1 |
| O=C1N=C(O)[C@@H]([C@@H]2CO2)[C@@H]1OC(F)(F)F | 57 ± 1 |
| CC(=O)[C@@H]1C(=O)NC(=O)[C@H]1OC(F)(F)F | 63 ± 2 |
| O=C1NC(O)=C(OC(F)(F)F)[C@@H]1[C@@H]1CO1 | 83 ± 1 |

Start: O=C1NC(=O)[C@H](Br)[C@@H]1F

| product | barrier (kcal/mol) |
|---|---|
| O=C1N=C(O)[C@H](Br)[C@@H]1F | 55 ± 1 |
| O=C=NC(=O)C(F)CBr | 112 ± 1 |
| O=C=NC(=O)C(Br)CF | 112 ± 1 |

Start: C=CC[C@@H]1C(=O)NC(=O)[C@H]1c1ccco1

| product | barrier (kcal/mol) |
|---|---|
| C=CC[C@@H]1C(O)=NC(=O)[C@H]1c1ccco1 | 54 ± 1 |
| C=C/C=C/C(C(=O)NC=O)c1ccco1 | 91 ± 1 |
| C=CCC(Cc1ccco1)C(=O)N=C=O | 109 ± 1 |

Start: CN(C)[C@@H]1C(=O)NC(=O)[C@H]1Cl

| product | barrier (kcal/mol) |
|---|---|
| CN(C)[C@@H]1C(O)=NC(=O)[C@H]1Cl | 54 ± 1 |
| C[NH+](C)[C@@H]1C(=O)N=C([O-])[C@H]1Cl | 54 ± 1 |
| CN(C)[C@@H]1C(=O)N=C(O)[C@H]1Cl | 55 ± 1 |
| CN(C)C1=C(O)NC(=O)C1Cl | 84 ± 1 |
| CN(C)C(=C=O)C(Cl)C(N)=O | 88 ± 1 |
| CN1CC(=O)[C@@H](Cl)[C@H]1C(N)=O | 92 ± 1 |